Loss of hydrogen cyanide: 4 computed examples (gas phase, no zero-point energy; products apart; closed-shell steps only; from a machine-learned potential, ±0.5 kcal/mol)

reaction energy, barrier in kcal/mol
C=NOC(O)=C=S>>C#N.O=C(O)C=S  -66.0  6.6
C#C[C@]1(N=C)N=N[C@@H](O)O1>>C#N.C=C=C1N=NC(O)O1  +2.1  40.3
N#C[C@H]1C=CC[C@H]1O>>C#N.OC1C=CC=C1  +30.0  62.1
N#CC/C=C/CBr>>C#N.C=C/C=C\Br  +27.9  90.6